Calculated reactions and barriers (electronic energies, gas phase; reactants and products apart; closed-shell steps only; from a machine-learned potential)

reactant: C=C1CC[C@H]2[S:1][C@@:2]12[CH3:3]
product: C=C1CCC([SH:1])[C:2]1=[CH2:3]
bonds: broken S1–C2, C3–H4; formed S1–H4
barrier: 2.37 ± 0.03 eV
reaction energy: 0.33 ± 0.02 eV

reactant: C=C1C[CH2:1][C@@H:2]2[C@@]1(C)[S:3]2
product: C=C1C[CH:1]=[CH:2]C1(C)[SH:3]
bonds: broken C1–H4, C2–S3; formed S3–H4
barrier: 2.73 ± 0.02 eV
reaction energy: 0.32 ± 0.02 eV

reactant: C=C1C[CH2:1][C@H:2]2[S:3][C@@:4]12C
product: C=C1C[CH2:1][C:4]1(C)[CH:2]=[S:3]
bonds: broken C1–C2, S3–C4; formed C1–C4
barrier: 3.02 ± 0.02 eV
reaction energy: 1.21 ± 0.02 eV

reactant: C=C1CC[C@H:1]2[S:2][C@@:3]12[CH3:4]
product: C=C1CC[CH:1]([CH3:4])[C:3]1=[S:2]
bonds: broken C1–S2, C3–C4; formed C1–C4
barrier: 3.06 ± 0.09 eV
reaction energy: 0.00 ± 0.02 eV

reactant: C[C@:4]12S[C@H:3]1[CH2:2]CC2=[CH2:1]
product: C[C:4]1=C([CH3:1])C[CH:2]=[CH:3]S1
bonds: broken C2–H5, C3–C4; formed C1–H5
barrier: 3.46 ± 0.03 eV
reaction energy: 0.03 ± 0.02 eV

reactant: BrNC(N=[CH2:2])=[O:3].CN1NC1[CH2:1]O
product: CN1N[C@@H]1[C@H:1](O)[CH2:2]/N=C(/NBr)[OH:3]
bonds: broken C1–H4; formed C1–C2, H4–O3
barrier: 2.50 ± 0.04 eV
reaction energy: -0.63 ± 0.04 eV

reactant: BrNC(N=[CH2:2])=[O:3].CN1N[CH:1]1CO
product: CN1N[C:1]1(CO)[O:3]/C(=N\[CH3:2])NBr
bonds: broken C1–H4; formed C1–O3, H4–C2
barrier: 2.84 ± 0.04 eV
reaction energy: -0.04 ± 0.04 eV

reactant: O=c1o[nH:3][n:4]c1Cl.OC(/N=[CH:2]/P)=[CH2:1]
product: [O-]c1o[n:3][n+:4]([CH:2](P)/N=C(/O)[CH3:1])c1Cl
bonds: broken N3–H5; formed C1–H5, C2–N4
barrier: 0.74 ± 0.04 eV
reaction energy: -1.00 ± 0.04 eV

reactant: O=c1o[nH][n:3][c:4]1Cl.OC(/N=[CH:2]/P)=[CH2:1]
product: O=C1ON[N:3]2[C@@H:2](P)N=C(O)[CH2:1][C@@:4]12Cl
bonds: formed C1–C4, C2–N3
barrier: 0.74 ± 0.04 eV
reaction energy: -1.55 ± 0.04 eV

reactant: Clc1n[nH]o[c:4]1=[O:3].OC(/N=[CH:2]/P)=[CH2:1]
product: OC1=N[C@H:2](P)[O:3][C@@:4]2(ONN=C2Cl)[CH2:1]1
bonds: formed C1–C4, C2–O3
barrier: 1.42 ± 0.04 eV
reaction energy: -1.06 ± 0.04 eV

reactant: C=C(O)/N=C/[PH2:1].Clc1n[nH]o[c:3]1=[O:2]
product: C=C(O)/N=C/[PH:1][C:3]1([OH:2])ONN=C1Cl
bonds: broken P1–H4; formed P1–C3, H4–O2
barrier: 2.02 ± 0.04 eV
reaction energy: 0.01 ± 0.04 eV

reactant: C=C1N=[C:1]=C([CH3:2])C1=C
product: C=C1N=[CH:1]C(=[CH2:2])C1=C
bonds: broken C2–H3; formed C1–H3
barrier: 1.98 ± 0.09 eV
reaction energy: -2.53 ± 0.09 eV

reactant: CC1=[C:3]=N[C:2](=[CH2:1])C1=[CH2:4]
product: CC1=C2[C:2]3(N=[C:3]13)[CH2:1][CH2:4]2
bonds: formed C1–C4, C2–C3
barrier: 2.55 ± 0.09 eV
reaction energy: 1.10 ± 0.09 eV

reactant: C=C1C([CH3:2])=C=NC1=[CH2:1]
product: C=C1C([CH3:1])=N[C]C1=[CH2:2]
bonds: broken C2–H3; formed C1–H3
barrier: 2.85 ± 0.09 eV
reaction energy: 0.09 ± 0.09 eV

reactant: Clc1n[cH:1][n:2][o:3]1
product: ClC(N=[C:1]=[NH:2])=[O:3]
bonds: broken C1–H4, N2–O3; formed N2–H4
barrier: 2.22 ± 0.02 eV
reaction energy: -0.85 ± 0.02 eV

reactant: Clc1on[cH:2][n:1]1
product: ClC(O[N+]#[C-:2])=[NH:1]
bonds: broken N1–C2, C2–H3; formed N1–H3
barrier: 3.95 ± 0.02 eV
reaction energy: 2.57 ± 0.02 eV

reactant: CBC(C=[CH2:1])=[C:2]=CO
product: CBC1=C[CH2:1]/[C:2]1=C/O
bonds: formed C1–C2
barrier: 1.49 ± 0.02 eV
reaction energy: -0.27 ± 0.03 eV

reactant: C[BH:3]C(=C=CO)[CH:2]=[CH2:1]
product: C[B:3]1C(=C=CO)[CH2:2][CH2:1]1
bonds: broken B3–H4; formed C1–B3, C2–H4
barrier: 2.13 ± 0.02 eV
reaction energy: -0.02 ± 0.02 eV

reactant: C=CC(BC)=[C:1]=C[OH:2]
product: C=C/C(BC)=[CH:1]\C=[O:2]
bonds: broken O2–H3; formed C1–H3
barrier: 2.22 ± 0.02 eV
reaction energy: -0.88 ± 0.02 eV

reactant: CBC(C=[CH2:1])=[C:2]=[CH:3]O
product: CBC1=C[CH2:1][C:3](O)=[CH:2]1
bonds: broken C3–H4; formed C1–C3, C2–H4
barrier: 2.28 ± 0.02 eV
reaction energy: -1.55 ± 0.02 eV

reactant: CB[C:3](=C=[CH:4]O)[CH:2]=[CH2:1]
product: CB[C:3]#C[CH2:4]O.[CH:1]#[CH:2]
bonds: broken C1–H5, C2–C3; formed C4–H5
barrier: 3.13 ± 0.02 eV
reaction energy: 1.61 ± 0.02 eV

reactant: [C]1NCO[C:1]C1=[S:2]
product: [C]1NCO[C:1]2=C1[S:2]2
bonds: formed C1–S2
barrier: 0.62 ± 0.03 eV
reaction energy: -0.10 ± 0.02 eV

reactant: [C]1C(=[S:5])[C:4][O:3][CH2:2][NH:1]1
product: C(=C1[C:4][S:5]1)=[NH:1].[CH2:2]=[O:3]
bonds: broken N1–C2, O3–C4; formed C4–S5
barrier: 1.53 ± 0.02 eV
reaction energy: 0.36 ± 0.02 eV

reactant: C=C(C)[C:1](N)([OH:2])[S:3]C=[S:4]
product: C(=[S:3])[SH:4].C=C(C)[C:1](N)=[O:2]
bonds: broken C1–S3, O2–H5; formed S4–H5
barrier: 0.15 ± 0.03 eV
reaction energy: -0.10 ± 0.03 eV

reactant: C=C(C)[C:1](O)([NH2:2])[S:3]C=S
product: C=C(C)[C:1](O)=[NH:2].S=C[SH:3]
bonds: broken C1–S3, N2–H4; formed S3–H4
barrier: 1.37 ± 0.03 eV
reaction energy: 0.34 ± 0.03 eV